Computed barriers and reaction energies (gas phase, electronic energies; reactants and products apart; machine-learned potential)

reactant: CP(Cl)[C:4](O)=[CH2:3].C[NH:1]c1nco[c:2]1Br
product: CP(Cl)[C@@:4](O)([C@:2]1(Br)OC=N/C1=[N:1]\C)[CH3:3]
bonds: broken N1–H5; formed C2–C4, H5–C3
barrier: 1.35 ± 0.04 eV
reaction energy: -1.18 ± 0.04 eV

reactant: CP(Cl)[C:3](O)=[CH2:2].C[NH:1]c1ncoc1Br
product: CP(Cl)[C:3](O)([N:1](C)c1ncoc1Br)[CH3:2]
bonds: broken N1–H4; formed N1–C3, H4–C2
barrier: 2.02 ± 0.04 eV
reaction energy: -0.78 ± 0.04 eV


reactant: C1=[C:3]=[CH:4]SSN1.CCO/[CH:1]=C/[NH2:2]
product: CCO[CH:1](C=[NH:2])[C:3]1=CNSS[CH2:4]1
bonds: broken N2–H5; formed C1–C3, H5–C4
barrier: 0.09 ± 0.04 eV
reaction energy: -2.64 ± 0.04 eV

reactant: C1=[C:3]=[CH:4]NSS1.CCO/[CH:1]=C/[NH2:2]
product: CCO[C@@H:1](C=[NH:2])[C@H:4]1NSSC=[CH:3]1
bonds: broken N2–H5; formed C1–C4, H5–C3
barrier: 0.61 ± 0.04 eV
reaction energy: -2.38 ± 0.04 eV

reactant: C1=[CH:3]NSS[CH:4]=1.CCO/[CH:1]=[CH:2]/N
product: CCO[CH2:1][C@@H:2](N)[C@H:4]1C#[C:3]NSS1
bonds: broken C3–H5; formed C1–H5, C2–C4
barrier: 1.91 ± 0.04 eV
reaction energy: -0.23 ± 0.04 eV

reactant: C1=[C:4]=[CH:5]SSN1.C[CH2:1][O:2]/C=[CH:3]/N
product: C[CH2:1][C:4]1=CNSS[C@H:5]1[C@H:3](N)C=[O:2]
bonds: broken C1–O2; formed C1–C4, C3–C5
barrier: 2.17 ± 0.04 eV
reaction energy: -3.15 ± 0.04 eV


reactant: CS[C:2](=C=[CH2:1])[O:3]C(C)=[CH2:4]
product: CS[C:2]#C[CH2:1][CH2:4]C(C)=[O:3]
bonds: broken C2–O3; formed C1–C4
barrier: 1.30 ± 0.03 eV
reaction energy: -1.02 ± 0.03 eV

reactant: C=C(C)O[C:2](=C=[CH2:1])[S:3][CH3:4]
product: C=C(C)O[C:2]#C[CH3:1].[S:3]=[CH2:4]
bonds: broken C2–S3, C4–H5; formed C1–H5
barrier: 2.08 ± 0.03 eV
reaction energy: 1.44 ± 0.03 eV

reactant: C=[C:1]=C(SC)[O:2][C:3](C)=[CH2:4]
product: C=[CH:1]C(SC)=[O:2].C[C:3]#[CH:4]
bonds: broken O2–C3, C4–H5; formed C1–H5
barrier: 2.15 ± 0.03 eV
reaction energy: -0.25 ± 0.03 eV


reactant: C=N[B:3](CC)[CH3:4].COCS[C:2]#[CH:1]
product: C=N[B:3](CC)/[C:2](SCOC)=[CH:1]\[CH3:4]
bonds: broken B3–C4; formed C1–C4, C2–B3
barrier: 1.49 ± 0.04 eV
reaction energy: -1.62 ± 0.04 eV

reactant: C=NB(C)C[CH3:2].COCSC#[CH:1]
product: C=NB(C)C[CH2:2][CH2:1][C]SCOC
bonds: broken C2–H3; formed C1–C2, C1–H3
barrier: 2.69 ± 0.09 eV
reaction energy: 0.34 ± 0.04 eV